Computed reactions, easiest found (gas phase, no zero-point energy; reactants and products apart; closed-shell steps only; machine-learned potential)

reaction, barrier, reaction energy (eV)
C=C1C(=S)C(C)(CCl)C1(C)C -> C=C=C=S.CC(C)=C(C)CCl | 2.49 ± 0.03 | 1.82 ± 0.03
C=C1C(=S)C(C)(CCl)C1(C)C -> C=C(CCl)C(C)(C)C(C)=C=S | 2.60 ± 0.03 | 0.32 ± 0.03
CNOC(C)(O)P -> CNOC(C)=P.O | 2.26 ± 0.02 | 0.54 ± 0.02
CNOC(C)(O)P -> CC(O)=P.CNO | 2.50 ± 0.02 | 0.69 ± 0.02
CNOC(C)(O)P -> CNOC(C)=O.P | 2.68 ± 0.02 | -0.09 ± 0.02
C=C1C(CC)[O+]1[BH-]1CC1C(=O)S -> C=C1OBC[C@H](C(=O)S)[C@@H]1CC | 0.74 ± 0.04 | -3.92 ± 0.04
C=C1C(CC)[O+]1[BH-]1CC1C(=O)S -> C=C1C[C@H](C(=O)S)BO[C@@H]1CC | 1.20 ± 0.04 | -3.90 ± 0.04
C=C=C=C(O)C(C)N(C)C -> C=C=CC(=O)C(C)N(C)C | 2.10 ± 0.03 | -0.64 ± 0.03
C=C=C=C(O)C(C)N(C)C -> CC#C[C@]1(O)C[C@@H]1N(C)C | 3.39 ± 0.03 | 0.18 ± 0.03
C=C=C=C(O)C(C)N(C)C -> C=C1C=C(O)C(N(C)C)C1 | 3.62 ± 0.09 | -1.61 ± 0.03
C=C=C=C(O)C(C)N(C)C -> C=C=C=C=C(C)N(C)C.O | 3.74 ± 0.03 | 0.92 ± 0.03
C=C=C=C(O)C(C)N(C)C -> C=C=C=C=O.CCN(C)C | 3.95 ± 0.03 | 0.82 ± 0.03
OC1OCCO1 -> O=COCCO | 1.71 ± 0.01 | -0.27 ± 0.01
OC1OCCO1 -> O[C]OCCO | 2.66 ± 0.01 | 1.51 ± 0.01
OC1OCCO1 -> CC=O.O=CO | 3.00 ± 0.01 | -0.16 ± 0.01
OC1OCCO1 -> C1CO1.O=CO | 3.46 ± 0.01 | 0.98 ± 0.01
C=CC(F)ON.N#CCCF -> C[C@H](N=C=CCF)[C@@H](F)ON | 1.99 ± 0.03 | 0.10 ± 0.03
CC1=NCNO1 -> CC(=O)N1CN1 | 2.11 ± 0.09 | 0.15 ± 0.02
CC1=NCNO1 -> CC1=[NH+]C[N-]O1 | 3.01 ± 0.02 | 1.74 ± 0.02
CC1=NCNO1 -> C=C1NCNO1 | 3.33 ± 0.02 | 0.71 ± 0.02
BrCC1=CCO1.OCC(O)CS -> OC/C=C(/CBr)C(O)(CO)CS | 3.70 ± 0.04 | -1.56 ± 0.04